Calculated reaction path (electronic energies, gas phase; machine-learned potential, ±2 kJ/mol)

C#CC1=NCNCO1 → C#CC(=O)N=C.C=N (retro-[4+2] cycloaddition)

Reactant (Å):
C 2.26 -0.97 2.46
C 1.47 -0.68 1.60
C 0.51 -0.33 0.58
N -0.08 -1.22 -0.10
C -0.98 -0.78 -1.15
N -0.85 0.61 -1.53
C -0.74 1.41 -0.36
O 0.37 1.02 0.49
H 2.96 -1.23 3.21
H -2.00 -0.97 -0.82
H -0.79 -1.41 -2.03
H -0.04 0.75 -2.12
H -1.65 1.31 0.23
H -0.56 2.45 -0.60

Transition state (Å), 144 kJ/mol above it:
C 2.18 -1.17 2.71
C 1.36 -0.83 1.89
C 0.32 -0.40 0.96
N 0.23 -1.19 -0.16
C -0.87 -0.97 -0.87
N -0.58 0.68 -1.78
C -0.85 1.77 -1.20
O -0.35 0.60 1.20
H 2.90 -1.48 3.42
H -1.77 -0.61 -0.38
H -1.01 -1.59 -1.74
H 0.28 0.67 -2.33
H -1.71 1.81 -0.54
H -0.25 2.67 -1.33

Product (Å), at +105 kJ/mol:
C 1.22 -1.67 3.48
C 0.94 -1.05 2.48
C 0.56 -0.29 1.30
N 0.78 -0.99 0.11
C -0.22 -1.20 -0.65
N -1.00 0.99 -2.45
C -0.60 2.00 -1.79
O 0.17 0.85 1.36
H 1.47 -2.21 4.36
H -1.24 -0.92 -0.39
H -0.06 -1.68 -1.61
H -1.28 1.26 -3.39
H -0.27 1.86 -0.77
H -0.58 3.01 -2.20

Bond lengths, start to saddle to product (Å; atoms in order): C5-N6 1.45, 1.91, 2.93; C7-O8 1.45, 2.71, 3.44


O[C@]1(Cl)C=CC[C@@H]1Br → Cl.O=C1C=CCC1Br (loss of hydrogen chloride)

Reactant (Å):
O 1.38 1.05 -1.37
C 0.67 0.07 -0.74
Cl 1.36 -1.58 -1.23
C -0.77 0.10 -1.12
C -1.54 -0.22 -0.09
C -0.73 -0.53 1.14
C 0.65 0.04 0.80
Br 0.83 1.84 1.51
H 2.26 1.11 -0.99
H -1.08 0.33 -2.13
H -2.62 -0.30 -0.12
H -0.66 -1.61 1.28
H -1.14 -0.10 2.05
H 1.48 -0.52 1.22

Transition state (Å), 96 kJ/mol above it:
O -1.98 -0.94 0.37
C -0.84 -0.49 -0.01
Cl -1.53 1.37 1.82
C -0.56 -0.07 -1.35
C 0.65 0.53 -1.35
C 1.30 0.50 0.00
C 0.44 -0.48 0.78
Br 1.11 -2.32 0.55
H -2.09 -0.53 1.29
H -1.28 -0.12 -2.15
H 1.08 1.03 -2.19
H 2.35 0.23 -0.03
H 1.19 1.48 0.47
H 0.33 -0.31 1.84

Product (Å), at -13 kJ/mol:
O -1.96 -0.62 0.24
C -0.87 -0.29 -0.20
Cl -2.03 -0.33 3.35
C -0.54 0.08 -1.58
C 0.72 0.52 -1.63
C 1.42 0.50 -0.30
C 0.41 -0.16 0.63
Br 0.96 -1.96 1.12
H -2.11 -0.59 2.09
H -1.25 0.01 -2.39
H 1.20 0.88 -2.53
H 2.36 -0.04 -0.35
H 1.64 1.52 0.03
H 0.23 0.35 1.57

Bond lengths, start to saddle to product (Å; atoms in order): O1-H9 0.96, 1.01, 1.86; C2-Cl3 1.85, 2.71, 3.73; Cl3-H9 2.85, 2.06, 1.30